[R]CC(=O)Cl with nitronium (halogen transfer): calculated barriers against R (gas phase, no zero-point energy; relative to the pair in contact; products in contact; lowest routes found; ±0.6 kcal/mol)

R = methoxymethyl: COCCC(=O)Cl.O=[N+]=O → COCCC#[O+].O=[N+]([O-])Cl

| R | barrier (kcal/mol) | reaction energy (kcal/mol) |
|---|---|---|
| silyl | 4.0 | -6.8 |
| ethyl | 4.5 | -3.3 |
| cyclopropyl | 4.6 | -5.2 |
| vinyl | 5.2 | -1.2 |
| H | 6.5 | 1.8 |
| dihydroxyboryl | 8.6 | -2.4 |
| amino | 9.3 | 5.8 |
| methoxymethyl | 9.4 | 1.5 |
| hydroxy | 11.5 | 10.0 |
| chloromethyl | 11.6 | 8.2 |